Calculated reaction energies (gas phase, no zero-point energy; reactants and products apart; closed-shell steps only; from a machine-learned potential, ±0.7 kcal/mol)

reactant: N=C/C(O)=C/O.S=C=CS
product: O/C=C(O)/C=[NH+]/C([S-])=C/S
reaction energy: -8.5 kcal/mol

reactant: N=C/C(O)=C/O.S=C=CS
product: N=CC(=O)C(O)S/C=C\S
reaction energy: -25.6 kcal/mol

reactant: N=C/C(O)=C/O.S=C=CS
product: N=CC(O)(C=O)C(=S)CS
reaction energy: -29.6 kcal/mol


reactant: COP(=O)(OC)C(C)CCC(N)=O
product: COP1(O)(OC)C(C)CC1C(N)=O
reaction energy: 45.8 kcal/mol

reactant: COP(=O)(OC)C(C)CCC(N)=O
product: COP(O)(OC)=C(C)CCC(N)=O
reaction energy: 48.0 kcal/mol


reactant: COP(=O)(OC)OCOC(C)=O.O
product: COP(O)(O)(OC)OCOC(C)=O
reaction energy: 15.4 kcal/mol


reactant: COC/C(S)=C/SC
product: C=C(S)CSC.C=O
reaction energy: 12.0 kcal/mol

reactant: COC/C(S)=C/SC
product: C.COCC(=S)C=S
reaction energy: 20.5 kcal/mol


reactant: C=NC(OC)OC
product: C/N=C/OC.C=O
reaction energy: 4.4 kcal/mol

reactant: C=NC(OC)OC
product: C=NC=O.COC
reaction energy: 8.8 kcal/mol

reactant: C=NC(OC)OC
product: COC1NCCO1
reaction energy: -19.1 kcal/mol

reactant: C=NC(OC)OC
product: CCNC(=O)OC
reaction energy: -49.1 kcal/mol


reactant: C=C(S)[C@H](N)CN[C@H](C)N
product: C=C(S)C(N)C/N=C\C.N
reaction energy: 13.0 kcal/mol


reactant: C#CNC(F)P.N=CCC1CO1
product: N[C@H](C=C=N[C@H](F)P)C[C@@H]1CO1
reaction energy: -31.7 kcal/mol

reactant: C#CNC(F)P.N=CCC1CO1
product: C#C/N=C/P.F.N=CCC1CO1
reaction energy: 14.2 kcal/mol

reactant: C#CNC(F)P.N=CCC1CO1
product: C=C=NC(F)P.N=CCC1CO1
reaction energy: -13.0 kcal/mol


reactant: CCCSN1CCC1(N)F
product: CCCSN1CCC1=N.F
reaction energy: 10.0 kcal/mol

reactant: CCCSN1CCC1(N)F
product: C=CC.NC1(F)CCN1S
reaction energy: 25.3 kcal/mol

reactant: CCCSN1CCC1(N)F
product: CCC=S.NC1(F)CCN1
reaction energy: 17.1 kcal/mol

reactant: CCCSN1CCC1(N)F
product: C=C(N)F.C=NSCCC
reaction energy: 23.7 kcal/mol


reactant: O=C(Cl)C1=C=CC=CC1
product: C=C/C=C\C#CC(=O)Cl
reaction energy: -5.2 kcal/mol

reactant: O=C(Cl)C1=C=CC=CC1
product: Cl[C@]12O[C@@H]3C=CC1=C2C3
reaction energy: 38.1 kcal/mol


reactant: CC(CCC(N)=O)C(=O)N=[N+]=[N-]
product: CC(CCC(N)=O)N=C=O.N#N
reaction energy: -52.7 kcal/mol

reactant: CC(CCC(N)=O)C(=O)N=[N+]=[N-]
product: CC(CCC(N)=O)/N=N\N=C=O
reaction energy: 17.8 kcal/mol


reactant: O=C1CC=C(S)C1Br
product: Br.O=C1C=CC(S)=C1
reaction energy: 19.5 kcal/mol

reactant: O=C1CC=C(S)C1Br
product: O[C@]12C[C@H]1C(=S)[C@H]2Br
reaction energy: 37.9 kcal/mol

reactant: O=C1CC=C(S)C1Br
product: O=C1CCC(=S)C1Br
reaction energy: 0.8 kcal/mol

reactant: O=C1CC=C(S)C1Br
product: O=C/C=C\C(S)=C/Br
reaction energy: 23.5 kcal/mol

reactant: O=C1CC=C(S)C1Br
product: OC1=C(Br)C(S)=CC1
reaction energy: 7.3 kcal/mol

reactant: O=C1CC=C(S)C1Br
product: OC1=CC=C(S)C1Br
reaction energy: 9.3 kcal/mol


reactant: CC(S)/C=N/O.CC/C(F)=C/S
product: CC[C@](F)(C=S)[C@@H](NO)[C@H](C)S
reaction energy: -5.8 kcal/mol

reactant: CC(S)/C=N/O.CC/C(F)=C/S
product: CC[C@](F)(C=S)N(O)C[C@H](C)S
reaction energy: -6.9 kcal/mol

reactant: CC(S)/C=N/O.CC/C(F)=C/S
product: CC[C@](F)(C=S)N(O)C[C@@H](C)S
reaction energy: -8.1 kcal/mol

reactant: CC(S)/C=N/O.CC/C(F)=C/S
product: CC[C@H](F)[C@@H](S)[C@H](N=O)[C@H](C)S
reaction energy: -5.6 kcal/mol

reactant: CC(S)/C=N/O.CC/C(F)=C/S
product: C/C=C(/F)[C@H](S)N(O)C[C@H](C)S
reaction energy: -3.2 kcal/mol